Easiest reactions found, calculated (gas phase, no zero-point energy; reactants and products apart)

{"reactant": "NN.O=C(O)Cc1ccco1", "reactions_ev": [{"product": "NNC(O)(O)Cc1ccco1", "barrier": 1.51, "reaction_energy": -0.24, "error": 0.03, "type": "addition"}, {"product": "NNC1(CC(=O)O)CC=CO1", "barrier": 2.25, "reaction_energy": -0.44, "error": 0.03, "type": "addition"}, {"product": "NN[C@@H]1C=CO[C@H]1CC(=O)O", "barrier": 2.46, "reaction_energy": -0.19, "error": 0.03, "type": "addition"}, {"product": "Cc1ccco1.NNC(=O)O", "barrier": 2.7, "reaction_energy": -0.57, "error": 0.03}]}

---

{"reactant": "NN.O=C(O)CC(F)(F)F", "reactions_ev": [{"product": "NNC(O)(O)CC(F)(F)F", "barrier": 1.35, "reaction_energy": -0.2, "error": 0.03, "type": "addition"}]}

---

{"reactant": "N#CCC(=O)O.[N-]=[N+]=N", "reactions_ev": [{"product": "[N-]=[N+]=NC(=N)CC(=O)O", "barrier": 0.99, "reaction_energy": -0.46, "error": 0.03, "type": "addition"}, {"product": "O=C(O)Cc1nnn[nH]1", "barrier": 1.02, "reaction_energy": -1.23, "error": 0.03, "type": "[3+2] cycloaddition"}, {"product": "N#CCC(O)(O)N=[N+]=[N-]", "barrier": 1.33, "reaction_energy": 0.0, "error": 0.03, "type": "addition"}, {"product": "N#CCC1(O)NN=NO1", "barrier": 1.39, "reaction_energy": 0.72, "error": 0.03, "type": "[3+2] cycloaddition"}, {"product": "[N-]=[N+]=N/N=C/CC(=O)O", "barrier": 2.0, "reaction_energy": 0.63, "error": 0.03, "type": "addition"}]}

---

{"reactant": "Br.O=C(O)Cc1ccncc1", "reactions_ev": [{"product": "O.O=C(Br)Cc1ccncc1", "barrier": 1.18, "reaction_energy": 0.34, "error": 0.03}, {"product": "O=C(O)CC1=CC=NCC1Br", "barrier": 2.04, "reaction_energy": 0.38, "error": 0.04, "type": "addition"}]}

---

{"reactant": "Br.O=CCC(=O)O", "reactions_ev": [{"product": "O=CCC(O)(O)Br", "barrier": 0.86, "reaction_energy": 0.02, "error": 0.02, "type": "addition"}, {"product": "O=C(O)CC(O)Br", "barrier": 1.04, "reaction_energy": -0.62, "error": 0.02, "type": "addition"}, {"product": "O=C(O)CCOBr", "barrier": 3.47, "reaction_energy": 0.98, "error": 0.02, "type": "addition"}, {"product": "O=CCBr.O[C]O", "barrier": 3.96, "reaction_energy": 2.25, "error": 0.02}]}

---

{"reactant": "Br.CC(=O)CCC(=O)O", "reactions_ev": [{"product": "CC(O)(Br)CCC(=O)O", "barrier": 0.99, "reaction_energy": -0.49, "error": 0.03, "type": "addition"}, {"product": "CC(=O)Br.CCC(=O)O", "barrier": 2.43, "reaction_energy": -0.02, "error": 0.03}]}

---

{"reactant": "Br.O=C(O)C[N+](=O)[O-]", "reactions_ev": [{"product": "O=C(O)CN(O)OBr", "barrier": 1.16, "reaction_energy": 1.1, "error": 0.03, "type": "addition"}, {"product": "O=NCC(=O)O.OBr", "barrier": 2.02, "reaction_energy": 1.17, "error": 0.09}, {"product": "O=C(O)CBr.O=NO", "barrier": 2.25, "reaction_energy": -0.17, "error": 0.03}]}

---

{"reactant": "Br.COCCC(=O)O", "reactions_ev": [{"product": "COCCC(O)(O)Br", "barrier": 0.85, "reaction_energy": -0.01, "error": 0.03, "type": "addition"}]}